Computed barriers for different R in [R]C=CC#N with cyanomethanide (hydrogen transfer between molecules) (electronic energies, gas phase; relative to the pair in contact; products in contact; lowest routes found; ±0.03 eV)

R = propynyl: CC#C/C=C\C#N.[CH2-]C#N → CC#C/C=[C-]\C#N.CC#N

| R | barrier relative to R = H (eV) | reaction energy (eV) |
|---|---|---|
| H | 0.00 | 0.12 |
| fluoromethyl | -0.09 | -0.05 |
| propynyl | -0.01 | -0.01 |
| 4-cyanophenyl | 0.00 | -0.10 |
| 4-chlorophenyl | 0.03 | -0.02 |
| silyl | -0.01 | 0.02 |
(R = H: 0.44 eV)